Computed reactions, easiest found (gas phase, electronic energies; reactants and products apart; closed-shell steps only)

reaction, barrier, reaction energy (kJ/mol)
C=CC(O)(CO)CBr -> C/C=C(\O)CBr.C=O | 196 ± 2 | +69 ± 2
C=CC(O)(CO)CBr -> C[C@H]1OC[C@@]1(O)CBr | 303 ± 2 | +23 ± 2
C=CC(O)(CO)CBr -> C[C@H]1OC[C@]1(O)CBr | 304 ± 3 | +22 ± 2
C=CC(O)(CO)CBr -> C=C=C(CO)CBr.O | 337 ± 2 | +110 ± 2
C=CC(O)(CO)CBr -> C=CC(=O)CO.CBr | 374 ± 2 | +45 ± 2
C=CC(O)(CO)CBr -> C=CC(O)CBr.C=O | 416 ± 2 | +95 ± 2
CC1(C(N)=O)OCS1 -> C=O.CC(=S)C(N)=O | 165 ± 2 | +47 ± 2
CC1(C(N)=O)OCS1 -> C=S.CC(=O)C(N)=O | 173 ± 3 | +32 ± 2
CC1(C(N)=O)OCS1 -> CC1(C(=N)O)OCS1 | 201 ± 2 | +52 ± 2
CC1(C(N)=O)OCS1 -> CC1OCS1.N=C=O | 373 ± 2 | +81 ± 2
O=C=C(F)P -> O=C(F)C#[PH2] | 176 ± 2 | +90 ± 2
O=C=C(F)P -> O=CC(F)=P | 180 ± 2 | -41 ± 1
O=C=C(F)P -> F.O=C=C=P | 259 ± 1 | +27 ± 2
O=C=C(F)P -> OC1=C(F)P1 | 324 ± 2 | +85 ± 2
C=C1NNC1(F)CN=N -> C=C1NN=C1F.C=NN | 215 ± 3 | +82 ± 3
C=C1NNC1(F)CN=N -> C=C1NN=C1CN=N.F | 216 ± 3 | +40 ± 3
C=C1NNC1(F)CN=N -> N=NCC1=C(CF)NN1 | 242 ± 3 | +25 ± 3
CC(=C=C=C=O)C(=O)CN -> Cc1c#cc(=O)oc1CN | 112 ± 3 | +77 ± 3
CC(=C=C=C=O)C(=O)CN -> CC1=C=CC(=O)NCC1=O | 231 ± 3 | -92 ± 3
CC(=C=C=C=O)C(=O)CN -> NC/C(O)=C1/CC1=C=C=O | 234 ± 3 | +127 ± 3
CC(=C=C=C=O)C(=O)CN -> CC(=C=C=C=O)/C(O)=C\N | 285 ± 3 | +59 ± 3
CC(=C=C=C=O)C(=O)CN -> C=C(C(=O)CN)C1=CC1=O | 306 ± 3 | +34 ± 3
C#CCOP(OC)OC -> C#CC=O.COPOC | 281 ± 3 | +162 ± 3
C#CCOP(OC)OC -> C#CCOPOC.C=O | 297 ± 3 | +178 ± 3
C#CCOP(OC)OC -> C=C=COP(OC)OC | 301 ± 3 | -8 ± 3
C#CCOP(OC)OC -> C.C#CCOP=O.C=O | 338 ± 3 | +101 ± 3
C#CCOP(OC)OC -> COC1=CP(OC)OC1 | 361 ± 4 | -73 ± 3
CCC1=NOC(C)N1C=O -> C/C=N/C=O.CCC#[N+][O-] | 237 ± 3 | +212 ± 3
CCC1=NOC(C)N1C=O -> CCC1=[N+](C=O)[C-](C)ON1 | 344 ± 3 | +276 ± 9
CCC1=NOC(C)N1C=O -> C/C=C1/N2O[C@H](C)N1[C@@H]2O | 366 ± 3 | +256 ± 3
CCC1=NOC(C)N1C=O -> C/C=C(\N=O)N(C=O)CC | 444 ± 9 | +149 ± 3
CC(N)N(N)O.OC1(P)C=CC1 -> C[C@H](N)N(N)O[C@@H]1C[C@@](O)(P)C1 | 197 ± 4 | -100 ± 4
COP(OC)OCc1ccncc1 -> COPOC.O=Cc1ccncc1 | 280 ± 4 | +150 ± 4
COP(OC)OCc1ccncc1 -> C=O.COPOCc1ccncc1 | 299 ± 4 | +177 ± 4
COP(OC)OCc1ccncc1 -> C.C=O.O=POCc1ccncc1 | 335 ± 4 | +100 ± 4
CB(N)C=O -> CBN.[C-]#[O+] | 127 ± 2 | +10 ± 2
CB(N)C=O -> CB1NC1O | 242 ± 1 | +148 ± 1
CB(N)C=O -> C[B-](=N)C#[O+].[H][H] | 261 ± 1 | +220 ± 1
C=C1OC1S.N=C1[C@H]2O[C@@]12F -> C=C1O[C@H]1S[C@H]1OC(F)=C1N | 46 ± 3 | -285 ± 3
COP(OC)OCC(C)(C)C -> CCC(C)(C)OP(OC)OC | 332 ± 3 | -6 ± 3
COP(OC)OCC(C)(C)C -> C=O.CC(C)(C)C.COP=O | 341 ± 3 | +119 ± 3